[3+2] cycloaddition, calculated reaction energy (gas phase, electronic energies; relative to separate molecules; machine-learned potential, ±0.8 kcal/mol)

reaction energy in kcal/mol
C=CC1CC1=S.NC#CN=C=O>>C=C[C@@H]1C[C@@]12SC(=C=[NH2+])N=C2[O-]  -44.1
C=CC1CC1=S.NC#CN=C=O>>[NH2+]=C=C1N=C([O-])C[C@@H]1[C@@H]1CC1=S  -32.0
C=CC1CC1=S.NC#CN=C=O>>[NH2+]=C=C1C[C@@H]([C@@H]2CC2=S)C([O-])=N1  -32.4
C#CC(O)(O)S.NC(=[NH2+])C([O-])=S>>NC1(N)C(=S)OC=C1C(O)(O)S  -35.5